Lowest calculated barriers found (electronic energies, gas phase; products apart; closed-shell steps only)

product, barrier, reaction energy (eV)

Reactions of FC(F)(F)O/C=C\Br
FC(F)(F)O[C]CBr	2.71 ± 0.03	+1.97 ± 0.02  ([1,2] hydrogen shift)
F/C=C\Br.O=C(F)F	3.33 ± 0.02	+0.50 ± 0.02

Reactions of ClC/C=C/Br
C=CC(Cl)Br	2.26 ± 0.02	+0.07 ± 0.02  ([1,3] shift of a group)
Cl[C@H]1C[C@@H]1Br	2.70 ± 0.09	+0.35 ± 0.02
Cl/C=C/CBr	3.18 ± 0.02	-0.07 ± 0.02  ([1,3] hydrogen shift)
Br.C#CCCl	3.28 ± 0.02	+1.44 ± 0.02  (loss of hydrogen bromide)

Reactions of CS/C=C\Br
CS[C]CBr	2.57 ± 0.02	+1.62 ± 0.02  ([1,2] hydrogen shift)
[CH2-]/[S+]=C/CBr	3.67 ± 0.09	+1.37 ± 0.02  ([1,4] hydrogen shift)
C=C(Br)SC	4.05 ± 0.02	0.00 ± 0.02
Br.C1=CSC1	4.07 ± 0.09	+0.82 ± 0.02  (loss of hydrogen bromide)

Reactions of Br/C=C/Br
Br.C#CBr	3.51 ± 0.01	+1.63 ± 0.02  (loss of hydrogen bromide)